Easiest reactions found, calculated (gas phase, electronic energies; relative to separate molecules; ±4 kJ/mol)

reactant: C=C(O)C(C)N.CSC1=C(O)C1
product: CS[C@@H]1C[C@@]1(O)CC(=O)[C@H](C)N
barrier: 80 kJ/mol
reaction energy: -233 kJ/mol

reactant: C=C(O)C(C)N.CSC1=C(O)C1
product: CS[C@@]1([C@@](C)(O)[C@@H](C)N)CC1=O
barrier: 115 kJ/mol
reaction energy: -172 kJ/mol